Isomers, calculated energies in eV (gas phase, electronic energies; best shapes found; from a machine-learned potential, ±0.03 eV)

C/N=C(\Br)NCOC < CN/C(Br)=N/COC < COCN(C)C(=N)Br
0.00, 0.05, 0.07

---

CS(=O)(=O)C[C@@H](O)[C@H](O)CCl < CS1(=O)(O)CC(O)C(CCl)O1 < CS(=O)(O)=CC(O)C(O)CCl < C=S(=O)(O)CC(O)C(O)CCl < CS1(=O)(O)CC(O)C(O)C1Cl
0.00, 1.97, 2.06, 2.07, 2.44

---

CC(=O)O[C@@H](O)[C@@H](O)CC(F)(F)F < C[C@@]1(O)O[C@@H](O)[C@H](CC(F)(F)F)O1 < C=C(O)O[C@@H](O)[C@@H](O)CC(F)(F)F
0.00, 0.34, 1.26

---

CC[C@@]1(O)CCN[C@H]1C < CCNCCC(=O)CC < C/C=N/CCC(O)CC
0.00, 0.25, 0.47